Calculated reactions, lowest barriers found (gas phase, electronic energies; products apart; closed-shell steps only; machine-learned potential)

**C#CC(C)Cl**

| product | barrier (eV) | reaction energy (eV) | kind |
|---|---|---|---|
| CC=C=CCl | 2.47 ± 0.02 | -0.03 ± 0.02 | [1,3] shift of a group |
| C#CC=C.Cl | 2.48 ± 0.02 | 0.69 ± 0.02 | loss of hydrogen chloride |
| CC1C=C1Cl | 2.95 ± 0.09 | 0.85 ± 0.02 |  |
| C#CCCCl | 3.39 ± 0.02 | -0.06 ± 0.02 |  |

* * *

**CCC(Cl)Cc1ccc(N)cc1**

| product | barrier (eV) | reaction energy (eV) | kind |
|---|---|---|---|
| C/C=C/Cc1ccc(N)cc1.Cl | 2.46 ± 0.04 | 0.88 ± 0.04 | loss of hydrogen chloride |
| CCC(Cl)CC1=CCC(=N)C=C1 | 3.57 ± 0.04 | 1.19 ± 0.04 | hydrogen shift |

* * *

**CC#CC(C)Cl**

| product | barrier (eV) | reaction energy (eV) | kind |
|---|---|---|---|
| CC=C=C(C)Cl | 2.30 ± 0.02 | 0.03 ± 0.02 | [1,3] shift of a group |
| C=CC#CC.Cl | 2.35 ± 0.02 | 0.70 ± 0.02 | loss of hydrogen chloride |
| C=C=C=CC.Cl | 2.46 ± 0.02 | 1.16 ± 0.02 | loss of hydrogen chloride |
| CC#CCCCl | 3.27 ± 0.02 | -0.04 ± 0.02 |  |
| CC(Cl)C1=CC1 | 3.31 ± 0.02 | 0.91 ± 0.02 |  |
| C=C=C=C(C)Cl.[H][H] | 3.76 ± 0.02 | 1.92 ± 0.02 | loss of hydrogen |

* * *

**C=C(C)C(C)Cl**

| product | barrier (eV) | reaction energy (eV) | kind |
|---|---|---|---|
| C/C=C(\C)CCl | 2.15 ± 0.02 | 0.04 ± 0.02 | [1,3] shift of a group |
| C=CC(=C)C.Cl | 2.27 ± 0.02 | 0.74 ± 0.02 | loss of hydrogen chloride |
| C[C@@H]1C[C@@]1(C)Cl | 2.57 ± 0.02 | 0.37 ± 0.02 |  |
| CC(C)=C(C)Cl | 3.46 ± 0.02 | -0.05 ± 0.02 | [1,3] hydrogen shift |
| CC1(C)CC1Cl | 3.51 ± 0.09 | 0.38 ± 0.02 |  |
| C.C#CC(C)Cl | 5.08 ± 0.02 | 1.63 ± 0.02 | loss of methane |